Calculated reaction energies (electronic energies, gas phase; reactants and products apart; closed-shell steps only; machine-learned potential, ±0.8 kcal/mol)

Start: C=C=CC(O)=S.CC1(F)NO1

| product | reaction energy (kcal/mol) | kind |
|---|---|---|
| C=C=CC(O)(F)SNC(C)=O | -57.7 |  |

Start: CN.COC(=O)CC(=O)OC

| product | reaction energy (kcal/mol) | kind |
|---|---|---|
| CNC(O)(CC(=O)OC)OC | -2.5 | addition |
| CNC(=O)CC(=O)OC.CO | -4.8 |  |
| COC(=O)CC(O)(CN)OC | -3.8 | addition |

Start: CC(=O)CC12C=[PH]1N2

| product | reaction energy (kcal/mol) | kind |
|---|---|---|
| CC(=O)CC(=N)C=P | 1.3 |  |
| CC1(O)CC23N=[PH]2C13 | 30.9 |  |
| C#CCC(C)=O.N=P | 43.9 |  |

Start: C1=C[C@@H]2N[C@@H]2C1.NC1=NCC1F

| product | reaction energy (kcal/mol) | kind |
|---|---|---|
| N=C1[C@H](F)CN1[C@H]1CC[C@H]2N[C@H]21 | -24.5 | addition |
| N[C@@H]1[C@H](F)CN1[C@@H]1C=C[C@H]2N[C@@H]12 | -9.2 | addition |

Start: N#CCc1ccc(F)o1

| product | reaction energy (kcal/mol) | kind |
|---|---|---|
| N#CC=C=C/C=C(\O)F | 30.2 |  |
| N#CCC=C=CC(=O)F | 11.3 |  |
| C=C1C=CC(F)(C#N)O1 | 11.2 | [1,5] shift of a group |
| N#C/C=C1\C=CC(F)O1 | 1.0 | [1,5] hydrogen shift |

Start: O=C(O)CC(=O)OCOC(F)(F)F

| product | reaction energy (kcal/mol) | kind |
|---|---|---|
| C=C(O)OCOC(F)(F)F.O=C=O | 18.1 | loss of carbon dioxide |
| O=C(C=C(O)O)OCOC(F)(F)F | 8.1 | [1,3] hydrogen shift |
| O=C(O)/C=C(\O)OCOC(F)(F)F | 9.4 | [1,3] hydrogen shift |
| O=C(O)/C=C(/O)OCOC(F)(F)F | 23.0 | [1,3] hydrogen shift |
| O.O=C=CC(=O)OCOC(F)(F)F | 31.7 | loss of water |
| CC(=O)OCOC(F)(F)F.O=C=O | -9.0 | loss of carbon dioxide |

Start: CCCC(=O)OC.NN

| product | reaction energy (kcal/mol) | kind |
|---|---|---|
| CCCC(=O)NN.CO | -2.3 |  |
| CCCC(O)(NN)OC | 0.4 | addition |

Start: CN(C)c1ccc(C=[N+]=[N-])o1

| product | reaction energy (kcal/mol) | kind |
|---|---|---|
| C#C/C=C\C(=O)N(C)C.N#N | -29.4 | loss of nitrogen |